Computed reactions and barriers (gas phase, no zero-point energy; products apart; closed-shell steps only; from a machine-learned potential)

CO[CH:1]([Cl:2])[CH2:3]CO>>CO/[CH:1]=[CH:3]/CO.[ClH:2]
broken C1-Cl2, C3-H4; formed Cl2-H4
activation energy 180 ± 2 kJ/mol, energy change 86 ± 2 kJ/mol

COC(Cl)[CH2:1][CH2:2][OH:3]>>COC(Cl)[CH:1]=[CH2:2].[OH2:3]
broken C1-H4, C2-O3; formed O3-H4
activation energy 299 ± 2 kJ/mol, energy change 63 ± 2 kJ/mol

OCC[CH:3]([O:2][CH3:1])[Cl:4]>>OCC[CH:3]=[O:2].[CH3:1][Cl:4]
broken C1-O2, C3-Cl4; formed C1-Cl4
activation energy 320 ± 2 kJ/mol, energy change 32 ± 2 kJ/mol

ClC(CC[OH:3])[O:2][CH3:1]>>ClC(CC[O:3][CH3:1])[OH:2]
broken C1-O2, O3-H4; formed C1-O3, O2-H4
activation energy 351 ± 2 kJ/mol, energy change -1 ± 2 kJ/mol

COC(Cl)[CH2:1][CH2:2][OH:3]>>COC(Cl)[CH3:1].[CH2:2]=[O:3]
broken C1-C2, O3-H4; formed C1-H4
activation energy 404 ± 2 kJ/mol, energy change 80 ± 2 kJ/mol

CCO[CH:1]1N=C(O)C=[CH:2]1>>CCO[C:1]1=NC(O)=C[CH2:2]1
broken C1-H3; formed C2-H3
activation energy 126 ± 3 kJ/mol, energy change -25 ± 3 kJ/mol

CC[O:1][CH:2]1N=C(O)C=[CH:3]1>>CC[O:1][CH:3]1C=C(O)N=[CH:2]1
broken O1-C2; formed O1-C3
activation energy 173 ± 3 kJ/mol, energy change 52 ± 3 kJ/mol

C[CH2:1]OC1C=C[C:2](O)=[N:3]1>>C[C@@H:1]1O[C@H]2C=C[C@:2]1(O)[NH:3]2
broken C1-H4; formed C1-C2, N3-H4
activation energy 291 ± 9 kJ/mol, energy change 42 ± 3 kJ/mol

C[C@H]1[C@@H](O)C[N:1](O)[C@H:2]1[NH2:3]>>C[C@@H]([C@@H](O)C[NH:1]O)[CH:2]=[NH:3]
broken N1-C2, N3-H4; formed N1-H4
activation energy 258 ± 3 kJ/mol, energy change 54 ± 3 kJ/mol

C[C@@H]1[C@H](N)[N:2]([OH:3])[CH2:1][C@@H]1O>>C[C@@H]1[C@H](N)[N:2]=[CH:1][C@@H]1O.[OH2:3]
broken C1-H4, N2-O3; formed O3-H4
activation energy 266 ± 3 kJ/mol, energy change -92 ± 3 kJ/mol

C[C@@H]1[C@H](N)N(O)[CH2:3][C@@H:1]1[OH:2]>>C[C@@H]1[C@H](N)N(O)[CH:3]=[CH:1]1.[OH2:2]
broken C1-O2, C3-H4; formed O2-H4
activation energy 297 ± 3 kJ/mol, energy change 49 ± 3 kJ/mol

C[C@@H:1]1[C@H](N)N(O)C[C@@H:2]1[OH:3]>>C[CH2:1]C(N)N(O)C[CH:2]=[O:3]
broken C1-C2, O3-H4; formed C1-H4
activation energy 375 ± 3 kJ/mol, energy change 42 ± 3 kJ/mol

C[C@@H]1[C@H](N)N(O)[CH2:3][C@@H:1]1[OH:2]>>C[C@H]([C@H](N)N(O)[CH3:3])[CH:1]=[O:2]
broken C1-C3, O2-H4; formed C3-H4
activation energy 379 ± 3 kJ/mol, energy change 45 ± 3 kJ/mol

C[C@@H]1[C@H](N)[N:2]([OH:3])[CH2:1][C@@H]1O>>C[C@H]([C@H](N)[N:2]=[O:3])[C@@H](O)[CH3:1]
broken C1-N2, O3-H4; formed C1-H4
activation energy 434 ± 3 kJ/mol, energy change 71 ± 3 kJ/mol